Partners for CC(=O)/C=C/CO: lowest calculated barriers found (electronic energies, gas phase; relative to separate molecules; from a machine-learned potential)

| partner | products | barrier (kJ/mol) | reaction energy (kJ/mol) |
|---|---|---|---|
| hydrogen chloride | C/C(O)=C/C(Cl)CO | 22 ± 2 | -43 ± 2 |
| vinyl alcohol | CC(O)(/C=C/CO)CC=O | 79 ± 2 | -70 ± 2 |
| pyrrole | CC1=C[C@H](CO)[C@H]2NC=C[C@H]2O1 | 107 ± 4 | -7 ± 4 |
| methanol | COC(C)(O)/C=C/CO | 147 ± 2 | -35 ± 2 |
| ammonia | CC(N)(O)/C=C/CO | 148 ± 2 | -20 ± 2 |
| 2-methoxybutadiene | COC1=CCC(C)(/C=C/CO)OC1 | 153 ± 2 | -70 ± 2 |